Lowest calculated barriers found (electronic energies, gas phase; reactants and products apart; closed-shell steps only; ±0.6 kcal/mol)

product, barrier, reaction energy (kcal/mol)

Start: C/C=C/P(S)C(C)C
C=CC.CC(C)P=S	54	21  (loss of propene)
C=CC.CC/C=P\S	54	27  (loss of propene)
C=CC.CC/C=P/S	55	28  (loss of propene)
CCC1SP1C(C)C	57	-6
C=C/C=P/C(C)C.S	66	36  (loss of hydrogen sulfide)
C=C/C=P\C(C)C.S	66	36  (loss of hydrogen sulfide)
C/C=C/P=C(C)C.S	69	33  (loss of hydrogen sulfide)
Start: COC1=COC1O
CO/C(C=O)=C\O	18	-28  (ring opening)
CO/C(C=O)=C/O	41	-30
C#COC.O=CO	56	5  (retro-[2+2] cycloaddition)
CO/C=C/OC=O	59	-29
Start: CCN(CO)OC
C/C=N/CO.CO	59	-17  (loss of methanol)
CC/N=C/O.CO	60	-26  (loss of methanol)
C=C.CONCO	78	24  (loss of ethylene)
C=O.CCNOC	81	23  (loss of formaldehyde)
Start: C#CC1CCS1.C=C(C)C(F)Br
C[C@H](CC=C=C1CCS1)[C@@H](F)Br	29	-30  (addition)
C=C(CC(=C)[C@H](F)Br)[C@H]1CCS1	32	-38  (addition)
CC(C)(C=C=C1CCS1)C(F)Br	33	-30  (addition)
C=C(C/C=C/[C@H]1CCS1)[C@H](F)Br	33	-37  (addition)